Calculated reactions and barriers (gas phase, no zero-point energy; products apart; closed-shell steps only)

C[C@@H](S)[CH2:1][C@H:2]1CC[O:3]1>>CC(S)/[CH:1]=[CH:2]/CC[OH:3]
broken C1–H4, C2–O3; formed O3–H4
activation energy 262 ± 2 kJ/mol, reaction energy -31 ± 2 kJ/mol

C[C@H](C[C@H]1C[CH2:2][O:3]1)[SH:1]>>C[C@@H]1C[C@H]([OH:3])C[CH2:2][S:1]1
broken S1–H4, C2–O3; formed S1–C2, O3–H4
activation energy 277 ± 9 kJ/mol, reaction energy -128 ± 2 kJ/mol

C[C@@H](S)C[C@H:1]1[CH2:2][CH2:3][O:4]1>>CC(S)C[CH:1]=[CH2:2].[CH2:3]=[O:4]
broken C1–O4, C2–C3
activation energy 277 ± 2 kJ/mol, reaction energy +51 ± 2 kJ/mol

C[C@@H](S)C[C@H:1]1[CH2:2][CH2:3][O:4]1>>CC(S)C[CH:1]=[O:4].[CH2:2]=[CH2:3]
broken C1–C2, C3–O4
activation energy 285 ± 2 kJ/mol, reaction energy +30 ± 2 kJ/mol

C1C[C@H](C[C@@H:2]([CH3:1])[SH:3])O1>>C1CC(C[CH:2]=[CH2:1])O1.[SH2:3]
broken C1–H4, C2–S3; formed S3–H4
activation energy 302 ± 2 kJ/mol, reaction energy +95 ± 2 kJ/mol

C[C@@H](S)C[C@H:1]1[CH2:2]C[O:3]1>>CC(S)C/[CH:1]=[CH:2]/C[OH:3]
broken C1–O3, C2–H4; formed O3–H4
activation energy 375 ± 2 kJ/mol, reaction energy -30 ± 2 kJ/mol